Addition, calculated (gas phase, no zero-point energy; relative to separate molecules; closed-shell steps only; machine-learned potential)

(barrier, reaction energy; eV)
C=C=CB(O)O.C=P → C#CC(PC)B(O)O: 0.73 ± 0.02, -1.13 ± 0.02
Br.C=C=COC(C)=O → C=C=COC(C)(O)Br: 0.83 ± 0.02, 0.19 ± 0.03
C=C=CC(=C)C.Oc1ccccc1 → C=C=CC(C)(C)Oc1ccccc1: 1.90 ± 0.02, -0.44 ± 0.02
C=C=C[Si](C)(C)C.S → C=C(S)C[Si](C)(C)C: 1.98 ± 0.02, -1.31 ± 0.03
C=C=CCOC.CO → COC/C=C\COC: 2.33 ± 0.02, -1.07 ± 0.01
C=C=COc1ccccc1.[SiH4] → C=C=COC1([SiH3])C=CCC=C1: 2.17 ± 0.04, 0.37 ± 0.03
C=C=CCC(=O)O.F → O=C(O)C/C=C/CF: 2.30 ± 0.03, -0.99 ± 0.02
C[C@@H](N)[C@H](N)F.NCC1=C(N=S)OO1 → C[C@@H](N)[C@@H](F)N[C@]1(CN)OO/C1=N/S: 0.48 ± 0.10, -1.58 ± 0.10
C=C=CCC.CCO → CC/C=C(/C)OCC: 2.09 ± 0.02, -1.35 ± 0.02
C=C=Cc1cccs1.NO → C=C(/C=C1/CC=CS1)ON: 2.90 ± 0.03, -0.58 ± 0.03
C=C=CCC=C.C=CO → C#CC(CC=C)CCO: 1.66 ± 0.02, -0.88 ± 0.02
C#N.C=C=CP(C)C → CP(C)C#CCC=N: 1.39 ± 0.02, -0.54 ± 0.02
BO.C=C=COC(C)=O → C=C(BO)COC(C)=O: 0.67 ± 0.03, -2.36 ± 0.03
C/N=N/C1=CS1.CCSP(C)O → CCSP(O)CC1S/C1=N/NC: 1.90 ± 0.04, -2.06 ± 0.04
C=C=CCC(=O)O.O → C/C(O)=C/CC(=O)O: 2.31 ± 0.02, -1.50 ± 0.01